Loss of hydrogen sulfide: 6 computed examples (gas phase, electronic energies; products apart; closed-shell steps only)

(barrier, reaction energy; kcal/mol)
C/C(S)=C(\C)N(S)CCF>>CC(=S)/C(C)=N\CCF.S  42.8 ± 0.7  1.0 ± 0.7
C[SiH2]/C(C)=N/C(O)S>>C/[SiH]=C(C)\N=C\O.S  55.7 ± 2.1  27.8 ± 0.6
OC1(CS)CCN1>>O=C1CCCN1.S  63.1 ± 0.5  -22.5 ± 0.5
C=C=CCCC(F)(S)COC>>C=C=CCC/C(F)=C\OC.S  70.3 ± 0.8  22.4 ± 0.8
C[C@@H](S)[C@@H]1CCCCO1>>C/C=C1/CCCCO1.S  77.2 ± 0.6  19.2 ± 0.6
C[C@@H](S)[C@@H]1CCCCO1>>C=CC1CCCCO1.S  78.9 ± 0.7  23.5 ± 0.6